Calculated reaction path (gas phase, no zero-point energy; ±0.6 kcal/mol)

CNC(N)(O)S/C=C\O → C/[NH+]=C(\N)O.O/C=C\[S-] (dissociation)

19
reactant, positions in Å
C 0.48 -1.40 1.74
N -0.49 -0.84 0.81
C -0.40 0.57 0.60
N -0.39 1.28 1.85
O -1.52 0.98 -0.15
S 1.09 1.10 -0.40
C 1.15 -0.07 -1.71
C 0.25 -0.13 -2.71
O -0.87 0.58 -2.83
H 1.51 -1.10 1.51
H 0.23 -1.09 2.76
H 0.41 -2.48 1.70
H -0.40 -1.29 -0.09
H 0.48 1.15 2.34
H -0.50 2.26 1.66
H -2.27 0.53 0.25
H 2.00 -0.73 -1.74
H 0.40 -0.82 -3.53
H -1.07 1.02 -1.99

19
transition state, 10.2 kcal/mol above the reactant
C 0.44 -1.30 1.63
N -0.62 -0.76 0.80
C -0.77 0.59 0.76
N -0.60 1.30 1.91
O -1.71 1.10 -0.03
S 1.27 1.19 -0.51
C 1.26 -0.24 -1.51
C 0.27 -0.45 -2.38
O -0.73 0.49 -2.55
H 1.40 -0.84 1.39
H 0.20 -1.15 2.68
H 0.50 -2.37 1.45
H -0.63 -1.15 -0.14
H 0.25 1.09 2.41
H -0.71 2.29 1.75
H -1.64 0.71 -0.92
H 2.06 -0.97 -1.44
H 0.17 -1.30 -3.04
H -0.33 1.31 -2.19

19
product, -2.0 kcal/mol relative to the reactant
C 1.19 0.02 1.93
N 0.36 0.29 0.77
C -0.89 0.65 0.87
N -1.49 0.81 2.06
O -1.66 0.87 -0.15
S 2.10 -0.23 -1.69
C 0.87 -1.42 -2.11
C -0.37 -1.02 -2.40
O -0.66 0.35 -2.40
H 1.31 0.91 2.55
H 0.78 -0.79 2.53
H 2.16 -0.27 1.55
H 0.85 0.20 -0.16
H -0.97 0.74 2.92
H -2.44 1.12 2.08
H -1.23 0.68 -1.06
H 1.11 -2.47 -2.15
H -1.20 -1.64 -2.70
H 0.25 0.74 -2.37

Changing bonds at start, saddle and product (Å; atoms numbered as listed): C3–S6 1.87, 2.47, 4.03